Calculated reaction energies (gas phase, no zero-point energy; reactants and products apart; from a machine-learned potential, ±0.6 kcal/mol)

CCOC(C)=O.[N-]=[N+]=N
* CCOC(C)(O)N=[N+]=[N-], ΔE = 4 kcal/mol  (addition)
* CCOC1(C)NN=NO1, ΔE = 19 kcal/mol  ([3+2] cycloaddition)
* CC(=O)N=[N+]=[N-].CCO, ΔE = 7 kcal/mol
* C=C.CC(=O)O.[N-]=[N+]=N, ΔE = 18 kcal/mol  (loss of ethylene)
* CC(=O)O.CCN=[N+]=[N-], ΔE = -3 kcal/mol